Easiest reactions found, calculated (gas phase, no zero-point energy; products apart, ions in contact; closed-shell steps only; from a machine-learned potential)

reaction, barrier, reaction energy (kJ/mol)
O=NC(Br)n1occc1=O>>OC12C=CON1C(Br)=NO2  134 ± 3  -19 ± 3
O=NC(Br)n1occc1=O>>O=C/C=C1/ON1C(Br)N=O  227 ± 3  +190 ± 3
O=NC(Br)n1occc1=O>>O=c1ccon1/C(Br)=N/O  290 ± 3  -44 ± 3
O=NC(Br)n1occc1=O>>O=NC(Br)N1OC=C=C1O  346 ± 3  +222 ± 3
CC[C@@]1(C)CC[C@H](O)[C@@H]1O>>CC[C@@H](C)CC[C@H](O)C=O  352 ± 2  +30 ± 2
CC[C@@]1(C)CC[C@H](O)[C@@H]1O>>CC/C(C)=C/CC(O)CO  371 ± 9  +67 ± 2
CC[C@@]1(C)CC[C@H](O)[C@@H]1O>>C/C=C(/C)[C@@H](O)[C@@H](O)CC  460 ± 2  +57 ± 2
CCC(N)(Cl)CN>>CCC(=N)CN.Cl  79 ± 2  +83 ± 2
CCC(N)(Cl)CN>>CCC(=[NH2+])CN.[Cl-]  83 ± 2  +36 ± 2
CCC(N)(Cl)CN>>C/C=C(/N)CN.Cl  101 ± 2  +98 ± 2
CCC(N)(Cl)CN>>C/C=C(\N)CN.Cl  113 ± 2  +95 ± 2
CCC(N)(Cl)CN>>Cl.NCC1(N)CC1  202 ± 2  +138 ± 2
CCC(N)(Cl)CN>>C[C@@H](Cl)[C@@H](N)CN  242 ± 2  +31 ± 2
CCC(N)(Cl)CN>>C/C=C(\Cl)CN.N  343 ± 2  +95 ± 2
C=C/C(CC)=N\C=O>>CCC1=CCOC=N1  102 ± 2  -11 ± 2
C=C/C(CC)=N\C=O>>C/C=C(/CC)N=C=O  122 ± 2  -76 ± 2
C=C/C(CC)=N\C=O>>C=C=C(CC)/N=C\O  168 ± 2  +84 ± 2
C=C/C(CC)=N\C=O>>CCC1(N=C=O)CC1  244 ± 9  -28 ± 2
C[C@@H]1CN2CN=CC[C@@H]2O1>>C=CN=C.CC1CN=CO1  194 ± 3  +111 ± 3
C[C@@H]1CN2CN=CC[C@@H]2O1>>C=CCN1CN=CCC1O  275 ± 3  +47 ± 3
C[C@@H]1CN2CN=CC[C@@H]2O1>>C=NCCC1=NCC(C)O1  292 ± 3  -6 ± 3
CN(C)C/N=C(\[O-])F>>C=NC([O-])(F)N(C)C  254 ± 2  +86 ± 2
CN(C)C/N=C(\[O-])F>>C=NC.C=NC([O-])F  271 ± 2  +166 ± 2
C=C1COC(F)(Br)O1>>C=C(Br)COC(=O)F  211 ± 2  -57 ± 2
C=C1COC(F)(Br)O1>>O=C(F)Br.O=C1CC1  240 ± 3  +115 ± 2
C=C1COC(F)(Br)O1>>C=C(F)COC(=O)Br  283 ± 3  -24 ± 2
C=C1COC(F)(Br)O1>>F[C@@]12OC[C@]1(CBr)O2  292 ± 2  +149 ± 2
C=C1COC(F)(Br)O1>>C=C(CF)OC(=O)Br  300 ± 2  -9 ± 2
NC#CC1=CN(O)CCC1>>NC#CC1=CCCN=C1.O  186 ± 9  -95 ± 3
NC#CC1=CN(O)CCC1>>[NH-]C=C=C1C=[N+](O)CCC1  303 ± 3  +140 ± 3
NC#CC1=CN(O)CCC1>>N=C=C=C1CCCN(O)C1  306 ± 3  +19 ± 3
NC#CC1=CN(O)CCC1>>CCC/C(C#CN)=C\N=O  459 ± 3  +65 ± 3
C[C@@]12OC(=S)C[C@@H](Br)[C@@H]1O2>>CC(=O)[C@H]1OC(=S)C[C@H]1Br  175 ± 3  -71 ± 3
C[C@@]12OC(=S)C[C@@H](Br)[C@@H]1O2>>C[C@@H]1OC(=S)C[C@@H](Br)C1=O  224 ± 3  -53 ± 3
C[C@@]12OC(=S)C[C@@H](Br)[C@@H]1O2>>CC(=O)[C@@H]1OC(=S)C[C@H]1Br  226 ± 9  -71 ± 3
C[C@@]12OC(=S)C[C@@H](Br)[C@@H]1O2>>Br.C[C@@]12OC(=S)C=C[C@@H]1O2  229 ± 3  +73 ± 3
C[C@@]12OC(=S)C[C@@H](Br)[C@@H]1O2>>C=C1OC(=S)C[C@@H](Br)[C@@H]1O  235 ± 3  -10 ± 3
C[C@@]12OC(=S)C[C@@H](Br)[C@@H]1O2>>C=C1O[C@H]1[C@H](Br)CC(=O)S  246 ± 3  +80 ± 3
C[C@@]12OC(=S)C[C@@H](Br)[C@@H]1O2>>C[C@@]12OC(S)=C[C@@H](Br)[C@@H]1O2  251 ± 3  +31 ± 3
C[C@@]12OC(=S)C[C@@H](Br)[C@@H]1O2>>CC1(O)C=C(Br)CC(=S)O1  273 ± 3  -37 ± 3
C[C@@]12OC(=S)C[C@@H](Br)[C@@H]1O2>>CC1(O)OC(=S)CC=C1Br  297 ± 3  -35 ± 3
C=C(S)OC(C)(Cl)CF>>C=C(Cl)CF.CC(=O)S  178 ± 3  -6 ± 3
C=C(S)OC(C)(Cl)CF>>C=C=S.CC(O)(Cl)CF  181 ± 3  +53 ± 3
C=C(S)OC(C)(Cl)CF>>C=C(S)OC(=C)CF.Cl  191 ± 3  +88 ± 3
C=C(S)OC(C)(Cl)CF>>C/C(Cl)=C\F.CC(=O)S  194 ± 3  -9 ± 3
C=C(S)OC(C)(Cl)CF>>C/C(Cl)=C/F.CC(=O)S  197 ± 3  -9 ± 3
C=C(S)OC(C)(Cl)CF>>CC(=S)OC(C)(Cl)CF  205 ± 3  -54 ± 3
CC(C)=C([SiH3])C(C)O>>CC=C=C(C)C.O[SiH3]  180 ± 2  +8 ± 2
CC(C)=C([SiH3])C(C)O>>CC(C)[C@@]1([SiH3])O[C@@H]1C  304 ± 2  +50 ± 2
CC(C)=C([SiH3])C(C)O>>C.CC(C)=C([SiH3])C=O  374 ± 2  +29 ± 2
CC[C@@H]1C[C@@](C)(CC)N1C>>C=CCC.CC/C(C)=N/C  278 ± 9  +60 ± 3
CC[C@@H]1C[C@@](C)(CC)N1C>>C=C(C)CC.CC/C=N\C  281 ± 9  +73 ± 3